Calculated relative energies of isomers, kJ/mol (gas phase, electronic energies; best shapes found; ±3 kJ/mol)

NC1=C(N)N=C(F)C(F)C1 < N=C1C[C@H](F)C(F)=N[C@@H]1N < C[C@H](F)/C(F)=N\[C@H](N)C#N < N=CC(=N)CC(F)C(=N)F
0, 10, 45, 46